Calculated reaction path (gas phase, no zero-point energy; machine-learned potential, ±0.5 kcal/mol)

CCC1ONCS1 → CCC=O.N=CS

Reactant (Å):
C 1.78 1.59 -0.14
C 0.53 1.05 -0.83
C 0.15 -0.33 -0.33
O -0.19 -0.23 1.04
N -0.95 -1.38 1.41
C -2.03 -1.44 0.45
S -1.31 -1.04 -1.18
H 1.62 1.68 0.93
H 2.63 0.92 -0.30
H 2.04 2.57 -0.53
H 0.69 0.98 -1.91
H -0.33 1.70 -0.67
H 0.98 -1.03 -0.45
H -0.33 -2.17 1.26
H -2.46 -2.44 0.44
H -2.78 -0.70 0.71

Transition state (Å), 49.7 kcal/mol above it:
C 1.74 1.83 -0.23
C 0.55 1.00 -0.69
C 0.62 -0.36 -0.03
O 0.30 -0.49 1.17
N -1.37 -1.81 1.52
C -2.04 -1.34 0.39
S -1.28 -1.37 -1.20
H 1.70 1.98 0.85
H 2.68 1.33 -0.47
H 1.75 2.80 -0.72
H 0.57 0.88 -1.78
H -0.39 1.48 -0.41
H 1.28 -1.10 -0.49
H -0.70 -2.52 1.22
H -2.77 -2.16 0.16
H -2.61 -0.44 0.61

Product (Å), at -19.0 kcal/mol:
C 2.05 1.53 -0.21
C 0.95 0.48 -0.38
C 1.39 -0.85 0.14
O 0.77 -1.53 0.92
N -2.11 -0.51 1.59
C -2.75 -0.66 0.51
S -2.16 -1.52 -0.93
H 2.26 1.71 0.85
H 2.97 1.21 -0.69
H 1.75 2.47 -0.66
H 0.72 0.36 -1.44
H 0.03 0.77 0.13
H 2.37 -1.20 -0.24
H -1.19 -0.95 1.56
H -3.25 -1.31 -1.67
H -3.75 -0.25 0.41

Changing bonds at start, saddle and product (Å; atoms numbered as listed): C3-S7 1.84, 2.45, 3.77; O4-N5 1.42, 2.16, 3.13; C6-H15 1.09, 1.12, 2.33; S7-H15 2.43, 2.17, 1.34